Lowest calculated barriers found (gas phase, electronic energies; reactants and products apart; closed-shell steps only)

Start: CC1(C=S)CO1.NN[C@H]1[C@@H]2O[C@H]12
→ C[C@]1([C@H]([S-])[NH2+]N[C@H]2[C@@H]3O[C@H]23)CO1: barrier 10.2 ± 0.8 kcal/mol   energy change -5.0 ± 0.8 kcal/mol

---

Start: CC(CCN)CC(=C=O)C#N
→ C=C(C#N)C=O.C=CCCN: barrier 62.9 ± 2.1 kcal/mol   energy change 26.6 ± 0.8 kcal/mol
→ N#C[C@H]1C[C@H](CCN)CC1=O: barrier 64.9 ± 0.8 kcal/mol   energy change -19.3 ± 0.8 kcal/mol
→ C=N.CC(C)CC(=C=O)C#N: barrier 83.8 ± 2.1 kcal/mol   energy change 20.8 ± 0.8 kcal/mol
→ C=C(C)CCN.N#CC=C=O: barrier 84.9 ± 0.8 kcal/mol   energy change 23.1 ± 0.8 kcal/mol
→ N=C=C1CC(CCN)CC1=O: barrier 94.7 ± 0.8 kcal/mol   energy change -0.4 ± 0.8 kcal/mol

---

Start: CC(C)(S)[Si]1(C)CC1
→ CC[Si]1(C)SC1(C)C: barrier 38.4 ± 0.6 kcal/mol   energy change -31.9 ± 0.6 kcal/mol
→ C=C[SiH](C)C(C)(C)S: barrier 63.0 ± 0.6 kcal/mol   energy change -8.2 ± 0.6 kcal/mol
→ C=C(C)[Si]1(C)CC1.S: barrier 63.9 ± 0.6 kcal/mol   energy change 21.5 ± 0.6 kcal/mol
→ CC(C)(C)[Si]1(S)CC1: barrier 68.8 ± 0.6 kcal/mol   energy change -14.8 ± 0.6 kcal/mol
→ CC(CS)[Si]1(C)CC1: barrier 83.7 ± 0.6 kcal/mol   energy change 2.9 ± 0.6 kcal/mol

---

Start: C=CC1NC1(C)C
→ C=C[CH-][NH+]=C(C)C: barrier 38.9 ± 0.5 kcal/mol   energy change 14.8 ± 0.5 kcal/mol
→ C=CC(N)C(=C)C: barrier 68.0 ± 0.5 kcal/mol   energy change -6.5 ± 0.5 kcal/mol
→ C/C=C\N=C(C)C: barrier 68.5 ± 0.5 kcal/mol   energy change -15.0 ± 0.5 kcal/mol
→ C=CCN=C(C)C: barrier 70.1 ± 0.5 kcal/mol   energy change -8.0 ± 0.5 kcal/mol
→ C=C/C=N/C(C)C: barrier 71.1 ± 0.5 kcal/mol   energy change -12.6 ± 0.5 kcal/mol

---

Start: C=C(CCC)COCCl
→ C=C(C)CCC.O=CCl: barrier 46.3 ± 0.6 kcal/mol   energy change 0.3 ± 0.6 kcal/mol
→ CCCC1(Cl)CCOC1: barrier 57.6 ± 0.6 kcal/mol   energy change -16.7 ± 0.6 kcal/mol
→ C=C.C=C(C)COCCl: barrier 60.1 ± 0.6 kcal/mol   energy change 25.1 ± 0.6 kcal/mol
→ C=C(CCl)CCC.C=O: barrier 68.8 ± 0.7 kcal/mol   energy change 12.9 ± 0.6 kcal/mol
→ C=C(C=O)CCC.CCl: barrier 88.8 ± 0.6 kcal/mol   energy change 2.8 ± 0.6 kcal/mol

---

Start: C=C(N)[SiH2]C.O=C1CSC1O
→ C[SiH2][C@](C)(N)OC1=CS[C@H]1O: barrier 30.7 ± 0.8 kcal/mol   energy change 3.8 ± 0.8 kcal/mol
→ C=C(N[C@]1(O)CS[C@H]1O)[SiH2]C: barrier 39.1 ± 0.8 kcal/mol   energy change -13.5 ± 0.8 kcal/mol
→ C=C(NC(=O)C(O)SC)[SiH2]C: barrier 53.4 ± 0.8 kcal/mol   energy change -36.4 ± 0.8 kcal/mol

---

Start: COC1CCC1=C=S
→ COC1CCC#CS1: barrier 45.0 ± 0.6 kcal/mol   energy change 22.8 ± 0.6 kcal/mol
→ C=[O+]C1CC/C1=C\[S-]: barrier 45.5 ± 2.1 kcal/mol   energy change 41.3 ± 2.1 kcal/mol
→ CSC#CCCC=O: barrier 63.6 ± 0.6 kcal/mol   energy change -11.3 ± 0.6 kcal/mol
→ CO/C=C/CC=C=S: barrier 65.3 ± 0.6 kcal/mol   energy change -4.7 ± 0.6 kcal/mol

---

Start: C/C(SC(C)([SiH3])S)=C(/N)Cl
→ CC(=S)C(N)Cl.CC([SiH3])=S: barrier 35.1 ± 0.7 kcal/mol   energy change 21.3 ± 0.7 kcal/mol
→ C/C(S)=C(/N)Cl.CC([SiH3])=S: barrier 43.6 ± 0.7 kcal/mol   energy change 22.7 ± 0.7 kcal/mol
→ C=C([SiH3])S.CC(=S)C(N)Cl: barrier 45.5 ± 0.7 kcal/mol   energy change 21.6 ± 0.7 kcal/mol
→ C/C(SC(C)[SiH2]S)=C(/N)Cl: barrier 47.2 ± 0.7 kcal/mol   energy change -26.0 ± 0.7 kcal/mol
→ CC(=S)C(=N)Cl.CC([SiH3])S: barrier 53.9 ± 2.1 kcal/mol   energy change 19.0 ± 0.7 kcal/mol
→ CC(=S)C(N)Cl.CC(=[SiH2])S: barrier 56.0 ± 0.7 kcal/mol   energy change 39.8 ± 0.7 kcal/mol

---

Start: C/C=C1\NC1F.N#C[C@H]1C[C@H]1N1OO1
→ C[C@@H](C(=N)[C@H]1C[C@H]1N1OO1)C1=N[C@@H]1F: barrier 27.8 ± 1.0 kcal/mol   energy change -16.9 ± 1.0 kcal/mol
→ C[C@@H](/N=C/[C@H]1C[C@H]1N1OO1)C1=N[C@@H]1F: barrier 39.3 ± 1.0 kcal/mol   energy change -10.7 ± 1.0 kcal/mol

---

Start: N/C=N\OC1=CNO1
→ N=CC(=O)O/N=C\N: barrier 12.9 ± 0.6 kcal/mol   energy change -75.2 ± 0.6 kcal/mol
→ N=C=N.O=C1CNO1: barrier 41.5 ± 0.6 kcal/mol   energy change -49.6 ± 0.6 kcal/mol
→ N[C]NOC1=CNO1: barrier 65.3 ± 0.6 kcal/mol   energy change 29.7 ± 0.6 kcal/mol

---

Start: N=C[C@H]1NCON1[C@H](N)N=O
→ N=CC1NCON1C=N.N=O: barrier 43.8 ± 2.3 kcal/mol   energy change 15.8 ± 0.8 kcal/mol
→ N[C@H]1N[C@H](N=O)N2OCN[C@H]12: barrier 51.3 ± 0.8 kcal/mol   energy change -7.9 ± 0.8 kcal/mol
→ NC1=NO[C@@H](N)[C@H]2NCON12: barrier 57.0 ± 0.8 kcal/mol   energy change -36.7 ± 0.8 kcal/mol
→ C=N[C@H](C=N)N(O)[C@H](N)N=O: barrier 64.5 ± 0.8 kcal/mol   energy change 7.6 ± 0.8 kcal/mol
→ N=CC(/N=C(\N)N=O)NCO: barrier 69.4 ± 0.8 kcal/mol   energy change -41.1 ± 0.8 kcal/mol

---

Start: C=CCC=C=S.C[SiH2]C(C)N
→ C=CC/C=C\S[Si@H](C)[C@H](C)N: barrier 18.0 ± 0.8 kcal/mol   energy change -48.6 ± 0.8 kcal/mol
→ C[C@H](N)[Si@H](C)CCCC=C=S: barrier 55.0 ± 0.8 kcal/mol   energy change -32.1 ± 0.8 kcal/mol
→ C[C@H]1C[C@@H]1C(=S)[Si@@H](C)[C@@H](C)N: barrier 61.3 ± 0.9 kcal/mol   energy change -33.9 ± 0.8 kcal/mol